Computed reactions and their energies (gas phase, electronic energies; products apart; from a machine-learned potential, ±2 kJ/mol)

CNC(=O)CCF

| product | reaction energy (kJ/mol) | kind |
|---|---|---|
| C/N=C(/O)CCF | 60 | [1,3] hydrogen shift |
| C=CC(=O)NC.F | 53 | loss of hydrogen fluoride |
| CN/C(O)=C\CF | 103 | [1,3] hydrogen shift |
| CN/C(O)=C/CF | 102 | [1,3] hydrogen shift |
| C[NH2+]/C([O-])=C/CF | 172 | [1,3] hydrogen shift |
| C[NH2+]/C([O-])=C\CF | 168 | [1,3] hydrogen shift |
| CN[C@@]1(O)C[C@H]1F | 168 |  |
| CCF.CN=C=O | 74 |  |

---

CNS[C@@H]1[C@@H](NC)[C@@]1(C)F

| product | reaction energy (kJ/mol) | kind |
|---|---|---|
| C/N=C/C(C)(F)CSNC | -69 |  |
| CN[C@H](C=S)[C@@](C)(F)NC | -82 |  |
| C=N.CNCC(C)(F)C=S | 14 |  |
| CNSC/C(NC)=C(\C)F | -48 |  |

---

CC(=O)NCCC#N

| product | reaction energy (kJ/mol) | kind |
|---|---|---|
| C/C(O)=N\CCC#N | 58 | [1,3] hydrogen shift |
| C=CC#N.CC(=N)O | 136 |  |
| CC1(O)N=C=CCN1 | 268 |  |
| C=C=N.C=NC(C)=O | 253 |  |
| C=C(O)NCCC#N | 111 | [1,3] hydrogen shift |
| CC(=N)OCCC#N | 71 | [1,3] shift of a group |
| C=C=NC(C)=O.C=N | 262 |  |
| C.N#CCCN=C=O | 79 | loss of methane |
| C=NC(C)=O.CC#N | 136 |  |
| CC(=O)NC(C)C#N | 13 |  |

---

CC(C)(C)CC(=O)NCC(N)=O

| product | reaction energy (kJ/mol) | kind |
|---|---|---|
| CC(C)(C)CC(=O)NC(=O)CN | 48 |  |
| CC(C)(C)/C=C(\O)NCC(N)=O | 115 | [1,3] hydrogen shift |
| N=C=O.[CH2-]/[NH+]=C(\O)CC(C)(C)C | 321 | loss of isocyanic acid |
| CNC(=O)CC(C)(C)C.N=C=O | 80 | loss of isocyanic acid |
| CC(C)(C)C.NC(=O)CN=C=O | 83 |  |
| CC(C)(C)C.O=C1CNC(=O)N1 | 18 |  |